Addition: 10 computed examples (electronic energies, gas phase; relative to separate molecules; closed-shell steps only; from a machine-learned potential)

(reaction energy, barrier; kcal/mol)
CC1C=C1Cl.CP/C=C(/C)S → CP[C@@H](C(C)=S)[C@@]1(Cl)C[C@@H]1C: -51.7 ± 0.8, 16.3 ± 0.8
N/C(O)=C(\N)S.OCC1=CC1 → NC(=S)C(N)(O)C1(CO)CC1: -65.9 ± 0.8, 19.0 ± 0.8
C=COC.NC(=O)CCBr → COC(C)OC(=N)CCBr: -8.3 ± 0.7, 32.7 ± 0.7
CC(=O)SCCl.CC(C)=CPO → CC(C)(/C=P/O)C(C)(O)SCCl: -6.3 ± 0.8, 39.8 ± 0.8
C=CO.FC(F)(F)c1ccc(CCBr)cc1 → O=CCC1CC(CCBr)=CC=C1C(F)(F)F: 0.4 ± 1.1, 45.1 ± 1.1
CS/C=C(\N)O.SCSCBr → CS[C@@H](SCSCBr)[C@@H](N)O: -14.9 ± 0.8, 48.5 ± 2.1
N#CCCCBr.NO → N=C(CCCBr)ON: -9.9 ± 0.6, 51.3 ± 0.6
C=C(N)F.N#CC1CCS1 → NC(F)CN=C=C1CCS1: 6.2 ± 0.7, 54.9 ± 0.7
C=P.CC(Br)[Si](C)(C)C → CPCC(Br)[Si](C)(C)C: -27.7 ± 0.6, 70.9 ± 0.6
C=CC(=C)C.ClCCBr → C=C(C)CCC(Cl)CBr: -22.5 ± 0.6, 83.9 ± 0.7